Computed reactions, easiest found (electronic energies, gas phase; products apart; ±0.8 kcal/mol)

Start: [SiH3]C=C=CCOc1ccccc1
  C=C/C(=C\[SiH3])C1C=CC=CC1=O   barrier 40.1 kcal/mol, ΔE -1.0 kcal/mol
  [SiH3]/C=C1/[C@H]2C=C[C@@H]3C(=C2)OC[C@H]13   barrier 59.4 kcal/mol, ΔE 27.8 kcal/mol
  O=CC=C=C[SiH3].c1ccccc1   barrier 101.4 kcal/mol, ΔE 4.5 kcal/mol